Calculated relative energies of isomers, kcal/mol (gas phase, no zero-point energy; best shapes found; machine-learned potential, ±0.6 kcal/mol)

CCC(=S)C(C)[SiH2]C < C=C[Si@H](C)[C@H](S)CC < CC/C(S)=C(/C)[SiH2]C < C/C=C(\S)C(C)[SiH2]C < C/C=C(/S)C(C)[SiH2]C < CC[C@]1(S)C[C@@H]1[SiH2]C
0.0, 1.6, 3.7, 5.5, 7.2, 11.8

CC1(P)OCC(=O)C=C1F < C[C@]12OCC(O)=C[C@@]1(F)P2 < CC(=P)C(F)=C=C(O)CO < C=C(P)C(F)=C=C(O)CO < CC1(P)OCC(O)=C=C1F
0.0, 13.4, 36.7, 37.2, 46.7

CC1(O)COCCC1=S < CC1(O)COCC=C1S < COCCC(=S)C(C)=O < CC(=O)COCCC=S < C=COCC(C)(O)C=S < CCOCC1(C)OC1=S
0.0, 4.9, 13.7, 16.6, 23.3, 29.7

C[C@]1(Cl)C[C@H](CCF)S1 < CC(Cl)(CC1CC1)SF < C[C-](CC1CC1)[S+](F)Cl
0.0, 23.0, 46.2

CC/N=C\SSC(C)C#N < CCN1S[C@H]1S[C@@H](C)C#N < CC=C=NN(CC)C(=S)S < CC=C=NN(CC)C1SS1
0.0, 22.8, 36.7, 52.5

C=[NH+]N=C=C=C([O-])F < O=C(F)C#CN1CN1 < OC(F)=C=C1C2NN12
0.0, 9.2, 50.7